Calculated reaction path (gas phase, no zero-point energy; ±0.03 eV)

C=COC#C/N=C(\C)CC → CC/C(C)=N/C1=[C-][O+]=CC1 (ring closure (ring of 5))

21
reactant, positions in Å
C -0.73 -3.98 -1.15
C 0.59 -4.05 -1.09
O 1.44 -3.00 -0.74
C 0.86 -1.86 -0.45
C 0.37 -0.79 -0.19
N -0.31 0.34 0.10
C 0.34 1.41 0.39
C 1.83 1.50 0.45
C -0.44 2.66 0.71
C -1.95 2.48 0.74
H -1.27 -4.87 -1.43
H -1.27 -3.07 -0.93
H 1.18 -4.92 -1.30
H 2.17 2.53 0.33
H 2.18 1.15 1.42
H 2.29 0.87 -0.31
H -0.07 3.04 1.67
H -0.15 3.42 -0.02
H -2.31 2.14 -0.22
H -2.23 1.74 1.48
H -2.43 3.42 0.99

21
transition state, 1.74 eV above the reactant
C -0.36 -2.77 -0.60
C 0.78 -3.53 -0.63
O 1.90 -2.98 -0.18
C 1.76 -1.66 0.19
C 0.62 -1.12 -0.20
N -0.18 -0.06 0.00
C 0.25 1.13 0.19
C 1.70 1.49 0.22
C -0.74 2.24 0.40
C -2.20 1.81 0.34
H -1.17 -3.04 -1.26
H -0.70 -2.40 0.37
H 0.93 -4.49 -1.11
H 1.84 2.57 0.12
H 2.14 1.17 1.17
H 2.25 0.97 -0.56
H -0.52 2.70 1.37
H -0.54 3.01 -0.34
H -2.43 1.37 -0.63
H -2.42 1.06 1.10
H -2.85 2.66 0.50

21
product, 0.78 eV relative to the reactant
C -0.17 -2.50 -0.54
C 0.92 -3.47 -0.55
O 2.02 -3.00 -0.23
C 1.88 -1.39 0.13
C 0.55 -1.25 -0.11
N -0.27 -0.13 0.06
C 0.19 1.06 0.19
C 1.64 1.45 0.16
C -0.78 2.19 0.39
C -2.24 1.78 0.42
H -0.65 -2.44 -1.52
H -0.95 -2.81 0.17
H 0.86 -4.53 -0.82
H 1.75 2.53 0.10
H 2.14 1.08 1.06
H 2.15 0.96 -0.67
H -0.51 2.70 1.32
H -0.61 2.92 -0.40
H -2.53 1.29 -0.51
H -2.43 1.07 1.23
H -2.88 2.65 0.57

Bond lengths, start to saddle to product (Å; atoms in order): C1–C5 3.51, 1.96, 1.50